Calculated reaction energies (gas phase, electronic energies; products apart, ions in contact; closed-shell steps only; ±0.6 kcal/mol)

product, reaction energy (kcal/mol)

# CC(=S)C1(C)C=CCN1
C[C@@]1(S)[C@@H]2C=CN[C@@]21C	6
CC=S.Cc1ccc[nH]1	0
C[C@H]1S[C@@H]2C=CN[C@]12C	-5
C[C@]12C[C@H](CN1)CC2=S	-15
C=C1S[C@H]2CCN[C@@]12C	-4
C=C=S.CC1=CCCN1	25

# C=C(Br)C1(N)CCC1=C
C#CCC/C(N)=C(\C)Br	2
C#CBr.CC1=C(N)CC1	46
C=C1CC[C@]12N[C@@]2(C)Br	8
C=C(Br)[C@]12CC[C@@]1(C)N2	6
C=C(Br)C(=N)C(=C)CC	-10

# CNC1(C)[BH2-][S+]=C(Br)C1
CN[C@]1(C)BS[C@@H](Br)C1	-32  (hydrogen shift)
C[NH2+][C@]1(C)[BH2-][C@@H]1C#[S+].[Br-]	16  (loss of bromide)

# CSC(O)C(=N)SC(=O)F
CSC(O)C#N.OC(F)=S	19
CSC1OC(=O)SC1=N.F	-5  (loss of hydrogen fluoride)
C=S.N/C(=C\O)SC(=O)F	24
CS[C@H]1O[C@](O)(F)SC1=N	1
CS.N=C(C=O)SC(=O)F	18  (loss of methanethiol)

# C=NO/C(CP)=C(\C=O)CC
C#N.CCC(C=O)C(=O)CP	-33  (loss of hydrogen cyanide)
CCC(=C=CP)C=O.CN=O	40

# NO[C@H]1CN[C@H](Cl)CC1=O
Cl.NOC1CN=CCC1=O	15  (loss of hydrogen chloride)